Calculated barriers (gas phase, electronic energies; closed-shell steps only)

From CC(C)/C(O)=C/C(=O)CF
1. CC(C)C(=O)/C=C(\O)CF; barrier 4 ± 1 kcal/mol  ([1,5] hydrogen shift)
2. CC(C)C(=O)C=C=O.CF; barrier 68 ± 1 kcal/mol  (loss of fluoromethane)
3. CC(C)/C(O)=C/C(O)=C\F; barrier 80 ± 1 kcal/mol  ([1,3] hydrogen shift)
4. CC(C)C(O)=C=C(O)CF; barrier 83 ± 1 kcal/mol  ([1,3] hydrogen shift)
5. CC(C)=C=CC(=O)CF.O; barrier 98 ± 1 kcal/mol  (loss of water)

---

From C=C(/C(F)=C\N)C(CC)SC
1. CCC(SC)/C(C)=C(\F)C=N; barrier 44 ± 1 kcal/mol  ([1,5] hydrogen shift)
2. C=S.CC/C=C(C)\C(F)=C/N; barrier 44 ± 1 kcal/mol

---

From COCCCCCS
1. C=S.CCCCOC; barrier 83 ± 1 kcal/mol
2. C=CCCS.COC; barrier 90 ± 1 kcal/mol

---

From C[C@H]1OCC2=NOC[C@@H]21
1. CC1=C(N=O)COC1C; barrier 75 ± 1 kcal/mol
2. C[C@H]1OC=C(N=O)[C@@H]1C; barrier 88 ± 2 kcal/mol